Easiest reactions found, calculated (electronic energies, gas phase; relative to the pair in contact; products in contact; ±1.8 kJ/mol)

C#C[SiH2]Cl.[C-]#N
- C#N.[C-]#C[SiH2]Cl: barrier 30 kJ/mol   ΔE 17 kJ/mol